Easiest reactions found, calculated (electronic energies, gas phase; products apart; from a machine-learned potential, ±2 kJ/mol)

{"reactant": "O=C1OCN(O)O1", "reactions_kj_mol": [{"product": "O=C=O.O=NCO", "barrier": 145, "reaction_energy": -85, "type": "loss of carbon dioxide"}, {"product": "O=NCOC(=O)O", "barrier": 215, "reaction_energy": -67}, {"product": "O.O=c1ocno1", "barrier": 240, "reaction_energy": -120, "type": "loss of water"}]}